Computed reactions, easiest found (electronic energies, gas phase; relative to separate molecules; ±0.8 kcal/mol)

product, barrier, reaction energy (kcal/mol)

F[C@]12C[C@H]1C2=S.O=CB1NO1
O=CB1ON1C1(F)CC=C1S	4.7	-48.6